Isomers by computed energy, kcal/mol (gas phase, no zero-point energy; best shapes found)

OC1C=C(C=S)[SiH2]C1  0
OC1C=C=CS[SiH2]C1  6 ± 1
OC1CC#CS[SiH2]C1  10 ± 1
OC(C=C=C=S)C[SiH3]  38 ± 1
[SiH3]CC1C=C=C(S)O1  59 ± 1

---

C=CC(=C=S)SN(O)CC  0
CCN(O)SC1=CCC1=S  2 ± 1
C=C/C(C=S)=[S+]/N([O-])CC  14 ± 2

---

CC1=C(Br)C(OBr)OB1  0
CC1BOC(OBr)=C1Br  9 ± 1
CC1=C(Br)/C(=[O+]/Br)O[BH2-]1  18 ± 1

---

OCC1(Cl)CCNCO1  0
C=CC(Cl)(CO)OCN  22 ± 1
OCNC/C=C(/Cl)CO  24 ± 1

---

CC(=O)/C=C/O[SiH3]  0
C/C(O)=C(/[SiH3])C=O  18 ± 1
CC(O)=C=CO[SiH3]  26 ± 1
C=C(O)/C([SiH3])=C\O  27 ± 1
CC1(O)OC=C1[SiH3]  40 ± 1

---

C=C1C=CC=N1  0
N#CCC1C=C1  37 ± 1
C#C/N=C/C=C  41 ± 1
C=C=NC1C=C1  65 ± 1
C#CN1[C@@H]2C[C@@H]21  89 ± 1